Loss of ketene, calculated (gas phase, no zero-point energy; products apart; closed-shell steps only)

barrier, reaction energy in kcal/mol
- C=COC1C=C1 → C1=CC1.C=C=O: 45.7 ± 0.3, 8.5 ± 0.2
- C=COCC(C)=S → C=C(C)S.C=C=O: 51.0 ± 0.5, 7.4 ± 0.5
- C=C(N)OP(C(=C)O)C(C)=O → C=C(N)O/P=C(\C)O.C=C=O: 58.5 ± 0.8, 29.5 ± 0.8
- C=C(O)C1=NSC(C)CC1=O → C=C=O.CC1CC(O)=C=NS1: 68.0 ± 0.8, 69.3 ± 0.8
- CC(=O)OCP[SiH2]N → C=C=O.N[SiH2]PCO: 76.5 ± 0.6, 41.8 ± 0.6
- C#C/C(=C/CC)C(C)=O → C=C=C=CCC.C=C=O: 81.3 ± 0.4, 36.6 ± 0.4
- CC(=O)C(=N)OC#N → C=C=O.N#COC=N: 89.6 ± 0.6, 27.2 ± 0.6
- CC(=O)C(C)CF → C=C=O.CCCF: 89.9 ± 0.5, 27.9 ± 0.5